Calculated reactions, lowest barriers found (gas phase, electronic energies; reactants and products apart; closed-shell steps only; from a machine-learned potential)

{
 "reactant": "C[C@H]1CC(=O)[C@H](NN)[C@H](N)C1",
 "reactions_kcal_mol": [
  {
   "product": "C[C@H]1CC(O)=C[C@H](N)C1.N=N",
   "barrier": 55.8,
   "reaction_energy": 30.7,
   "error": 0.8
  },
  {
   "product": "C=CC[C@@H](N)[C@@H](NN)C(=C)O",
   "barrier": 65.9,
   "reaction_energy": 30.4,
   "error": 0.8
  },
  {
   "product": "CC(CCN)CC(=O)/C=N/N",
   "barrier": 81.4,
   "reaction_energy": 12.2,
   "error": 2.1
  }
 ]
}

* * *

{
 "reactant": "CCP(O)O/N=C(\\C)N",
 "reactions_kcal_mol": [
  {
   "product": "CCP(O)ONC(C)=N",
   "barrier": 51.1,
   "reaction_energy": 8.4,
   "error": 0.6,
   "type": "[1,3] hydrogen shift"
  }
 ]
}

* * *

{
 "reactant": "COC1CNO1.SC1=CSCN1",
 "reactions_kcal_mol": [
  {
   "product": "CO[C@H]1CN([C@]2(S)CSCN2)O1",
   "barrier": 75.2,
   "reaction_energy": -24.6,
   "error": 0.8,
   "type": "addition"
  }
 ]
}

* * *

{
 "reactant": "CC=C=C(C)OC(=N)C[SiH3]",
 "reactions_kcal_mol": [
  {
   "product": "CC#CC(C)NC(=O)C[SiH3]",
   "barrier": 31.8,
   "reaction_energy": -20.0,
   "error": 0.7,
   "type": "[3,3] sigmatropic shift"
  },
  {
   "product": "C=C=C=CC.NC(=O)C[SiH3]",
   "barrier": 53.2,
   "reaction_energy": 9.2,
   "error": 0.7
  },
  {
   "product": "C=C(/C=C/C)OC(=N)C[SiH3]",
   "barrier": 54.8,
   "reaction_energy": -15.8,
   "error": 0.7
  },
  {
   "product": "CC=C=C(C)O/C(N)=C/[SiH3]",
   "barrier": 62.4,
   "reaction_energy": 5.9,
   "error": 0.7,
   "type": "[1,3] hydrogen shift"
  }
 ]
}

* * *

{
 "reactant": "CC(C)C(F)=C=O",
 "reactions_kcal_mol": [
  {
   "product": "C[C@H]1C[C@@]1(F)C=O",
   "barrier": 51.2,
   "reaction_energy": -6.2,
   "error": 0.5
  },
  {
   "product": "C[C@H]1C[C@]1(F)C=O",
   "barrier": 53.0,
   "reaction_energy": -6.7,
   "error": 0.6
  },
  {
   "product": "CC(C)=C(F)C=O",
   "barrier": 58.6,
   "reaction_energy": -15.8,
   "error": 0.6,
   "type": "[1,3] hydrogen shift"
  },
  {
   "product": "C=CC.OC#CF",
   "barrier": 77.9,
   "reaction_energy": 64.6,
   "error": 0.5,
   "type": "loss of propene"
  },
  {
   "product": "CC1CC(O)=C1F",
   "barrier": 78.5,
   "reaction_energy": -0.1,
   "error": 0.6
  }
 ]
}

* * *

{
 "reactant": "O=C(F)PC=C1CC1",
 "reactions_kcal_mol": [
  {
   "product": "O=CP(F)C=C1CC1",
   "barrier": 36.3,
   "reaction_energy": -5.0,
   "error": 0.6
  },
  {
   "product": "O=C(C=C1CC1)PF",
   "barrier": 38.6,
   "reaction_energy": -7.7,
   "error": 0.6
  },
  {
   "product": "F.O=C=PC=C1CC1",
   "barrier": 47.2,
   "reaction_energy": 14.8,
   "error": 0.6,
   "type": "loss of hydrogen fluoride"
  },
  {
   "product": "O/C(F)=P/C=C1CC1",
   "barrier": 58.5,
   "reaction_energy": 17.8,
   "error": 0.6,
   "type": "[1,3] hydrogen shift"
  },
  {
   "product": "CCC1=CP1C(=O)F",
   "barrier": 58.5,
   "reaction_energy": -9.4,
   "error": 0.6
  },
  {
   "product": "O[C@]1(F)P[C@@H]1C1=CC1",
   "barrier": 62.6,
   "reaction_energy": 37.2,
   "error": 0.6
  }
 ]
}

* * *

{
 "reactant": "CC/C=C1/O[C@](N)(CO)[C@H]1C",
 "reactions_kcal_mol": [
  {
   "product": "CCCC(=O)/C(C)=C(/N)CO",
   "barrier": 61.4,
   "reaction_energy": -18.6,
   "error": 0.8
  }
 ]
}

* * *

{
 "reactant": "O=C(F)OC1CO1",
 "reactions_kcal_mol": [
  {
   "product": "O=CCOC(=O)F",
   "barrier": 37.9,
   "reaction_energy": -18.5,
   "error": 0.5
  },
  {
   "product": "CC(=O)OC(=O)F",
   "barrier": 59.5,
   "reaction_energy": -33.9,
   "error": 2.1
  },
  {
   "product": "FC1CO1.O=C=O",
   "barrier": 61.2,
   "reaction_energy": -10.5,
   "error": 0.5,
   "type": "loss of carbon dioxide"
  },
  {
   "product": "C=COOC(=O)F",
   "barrier": 69.7,
   "reaction_energy": 50.9,
   "error": 0.6
  }
 ]
}

* * *

{
 "reactant": "C[C@H](S)[C@]1(C)N=C1CF",
 "reactions_kcal_mol": [
  {
   "product": "C[C@@H]1S[C@@]2(CF)N[C@@]12C",
   "barrier": 40.5,
   "reaction_energy": -9.4,
   "error": 0.7
  },
  {
   "product": "C/C(=N/[C]CF)C(C)S",
   "barrier": 46.9,
   "reaction_energy": 7.4,
   "error": 0.6,
   "type": "ring opening"
  },
  {
   "product": "CC1=C(CF)N1.CC=S",
   "barrier": 56.6,
   "reaction_energy": 54.7,
   "error": 0.6
  }
 ]
}

* * *

{
 "reactant": "CB1CCCC1.N=C(O)SN",
 "reactions_kcal_mol": [
  {
   "product": "C.N=C(OB1CCCC1)SN",
   "barrier": 29.9,
   "reaction_energy": -23.1,
   "error": 0.8
  },
  {
   "product": "N=C(CB1CCCC1)SN.O",
   "barrier": 86.4,
   "reaction_energy": 1.8,
   "error": 0.8
  },
  {
   "product": "CB1CC[C@H]([C@](N)(O)SN)C1",
   "barrier": 91.4,
   "reaction_energy": -10.0,
   "error": 0.8,
   "type": "addition"
  }
 ]
}

* * *

{
 "reactant": "CNC(C)(F)CCl",
 "reactions_kcal_mol": [
  {
   "product": "C=C(CCl)NC.F",
   "barrier": 40.6,
   "reaction_energy": 16.4,
   "error": 0.5,
   "type": "loss of hydrogen fluoride"
  },
  {
   "product": "CNC(C)(Cl)CF",
   "barrier": 41.0,
   "reaction_energy": 4.1,
   "error": 0.5
  },
  {
   "product": "CN/C(C)=C/Cl.F",
   "barrier": 41.7,
   "reaction_energy": 17.7,
   "error": 0.5,
   "type": "loss of hydrogen fluoride"
  },
  {
   "product": "C/N=C(\\C)CCl.F",
   "barrier": 41.7,
   "reaction_energy": 15.0,
   "error": 0.5,
   "type": "loss of hydrogen fluoride"
  },
  {
   "product": "C/N=C(/C)CCl.F",
   "barrier": 42.7,
   "reaction_energy": 16.7,
   "error": 0.5,
   "type": "loss of hydrogen fluoride"
  },
  {
   "product": "CC/C(F)=N/C.Cl",
   "barrier": 67.0,
   "reaction_energy": 10.8,
   "error": 0.5,
   "type": "loss of hydrogen chloride"
  },
  {
   "product": "CC(=N)CCl.CF",
   "barrier": 92.6,
   "reaction_energy": 21.7,
   "error": 0.5,
   "type": "loss of fluoromethane"
  },
  {
   "product": "C.C/N=C(/F)CCl",
   "barrier": 110.6,
   "reaction_energy": 21.0,
   "error": 0.5,
   "type": "loss of methane"
  }
 ]
}

* * *

{
 "reactant": "C=C(NC)NOC#N",
 "reactions_kcal_mol": [
  {
   "product": "CNC(=N)CN=C=O",
   "barrier": 8.2,
   "reaction_energy": -71.5,
   "error": 0.6,
   "type": "[3,3] sigmatropic shift"
  },
  {
   "product": "CN/C(CC#N)=[NH+]/[O-]",
   "barrier": 27.3,
   "reaction_energy": -18.5,
   "error": 0.6,
   "type": "[1,4] shift of a group"
  },
  {
   "product": "CN/C(C)=N\\OC#N",
   "barrier": 39.4,
   "reaction_energy": -15.6,
   "error": 0.6,
   "type": "[1,3] hydrogen shift"
  }
 ]
}